Calculated relative energies of isomers, kcal/mol (electronic energies, gas phase; best shapes found)

C/C=C1/C=CN=C1N  0.0
CC/C(C=N)=C/C#N  2.9 ± 2.1
NC1=NC=CC12CC2  8.2 ± 2.1
CCC1=C[C]NC1=N  36.0 ± 2.1
CC/C([C]N)=C/C#N  36.1 ± 2.1
CCC1=C(N)N=C=C1  60.4 ± 2.1

O=C1C[C@H]2CC[C@H]3[C@@H]1[C@@H]23  0.0
C=C(O)C=C1CC=CC1  17.3 ± 0.5
O=C1C=C2CCC(C1)C2  22.6 ± 0.5
C=CCCC(=C)C=C=O  29.8 ± 0.5
OC1=CC2CCC(=C1)C2  37.4 ± 0.5

C=C(CC)C(=N)C#N  0.0
C=CC/C=C(/N)C#N  5.2 ± 0.6
C[C@H]1C[C@H]1C(=N)C#N  8.3 ± 0.6
CC(C)C1N=C1C#N  27.9 ± 0.6

CC1(C)CCCC(O)C1=O  0.0
CC1(C)CCCC(O)=C1O  9.3 ± 0.4
CC(C)(C=O)CCCC=O  18.5 ± 0.4
C=C(C)CCCC(O)C=O  27.9 ± 0.4
CC(C)(C=O)CC/C=C/O  28.9 ± 0.4
CC1(C)[C@H]2CC[C@@H](O)[C@]21O  29.9 ± 0.4
CC(C)([C]O)CCCC=O  71.5 ± 0.4

COC(=O)OCC(C)=N  0.0
COC(=O)ON=C(C)C  26.7 ± 0.6
C=C(C)NOC(=O)OC  38.3 ± 0.6

COC#CC1=NCCC1(C)O  0.0
COC#CC1=C(C)CCN1O  37.8 ± 0.8
CC1CCN(O)C1=C=C1CO1  45.8 ± 0.8

O=CN/C=C\CO  0.0
OCC1C=NCO1  11.8 ± 0.5
OC1C=NCOC1  13.8 ± 0.5
C=NCC(=O)CO  15.1 ± 0.5
C=NC(C=O)CO  20.8 ± 0.5
C1N[C@H]2OC[C@H]2O1  24.4 ± 0.5
OCC1[CH-][NH+]=CO1  54.5 ± 0.5

C[C@]1(CCl)C[C@@H](N)C(=O)O1  0.0
CC1(CCl)CC(N)=C(O)O1  24.5 ± 0.7
C[C@]1(O)C[C@](N)(C=O)[C@H]1Cl  29.4 ± 0.7
N[C@@]1(C=O)C[C@](O)(CCl)C1  31.1 ± 0.7
CC(O)(CCl)CC(N)=C=O  34.2 ± 0.7

COCOC(=O)NOC  0.0
CONC1(O)COCO1  7.2 ± 0.6
COCO/C(O)=N\OC  16.9 ± 0.6

C/C(OC=O)=C(/O)CN  0.0
CC1=C(CN)OC(O)O1  2.6 ± 0.6
C[C@]1(C(=O)CN)O[C@H]1O  13.0 ± 0.6